Calculated reactions, lowest barriers found (electronic energies, gas phase; reactants and products apart; closed-shell steps only)

Start: N=CCN(F)C=O

| product | barrier (kJ/mol) | reaction energy (kJ/mol) |
|---|---|---|
| OC1N=CCN1F | 211 ± 2 | -7 ± 2 |
| F.N=C/C=N\C=O | 226 ± 2 | -130 ± 2 |
| C=NC=O.N=CF | 265 ± 2 | -100 ± 2 |
| C#N.C=NC=O.F | 281 ± 2 | -81 ± 2 |
| C=CNO/C=N/F | 288 ± 2 | 203 ± 2 |
| F.N=CCN=C=O | 290 ± 9 | -207 ± 2 |
| C#N.CN(F)C=O | 428 ± 2 | 33 ± 2 |

---

Start: C=CCC(Cl)Cl.O=CCC#CF

| product | barrier (kJ/mol) | reaction energy (kJ/mol) |
|---|---|---|
| CC(CC(Cl)Cl)C(F)=C=CC=O | 106 ± 4 | -189 ± 4 |
| O=CC/C=C(\F)C/C=C/C(Cl)Cl | 124 ± 4 | -241 ± 4 |
| CC(CC(Cl)Cl)O/C=C/C#CF | 153 ± 4 | -59 ± 4 |
| O=CC/C(=C\F)C/C=C\C(Cl)Cl | 156 ± 4 | -226 ± 4 |
| FC#C/C=C\OCCCC(Cl)Cl | 162 ± 4 | -51 ± 4 |
| FC#CCCOC/C=C/C(Cl)Cl | 182 ± 4 | -14 ± 4 |

---

Start: C=C1[C@@H](C)[C@H]1N.CC(=N)N

| product | barrier (kJ/mol) | reaction energy (kJ/mol) |
|---|---|---|
| C=C1[C@@H](C)[C@H]1NC(C)=N.N | 240 ± 3 | -19 ± 3 |

---

Start: C[C@@H]1C[SiH2]C=C=C(O)[C@@H]1Cl

| product | barrier (kJ/mol) | reaction energy (kJ/mol) |
|---|---|---|
| C[C@@H]1C[SiH2]C=CC(=O)[C@@H]1Cl | 178 ± 3 | -114 ± 3 |
| CC1C=C(O)C#C[SiH2]C1.Cl | 224 ± 3 | 84 ± 3 |
| C[C@@]12C[SiH2]C=C[C@@]1(O)[C@@H]2Cl | 245 ± 3 | 58 ± 3 |
| C#CC(=O)[C@H](Cl)[C@H](C)C[SiH3] | 299 ± 3 | 62 ± 3 |

---

Start: CC1=C[SiH]1Cl.COC=C(O)O

| product | barrier (kJ/mol) | reaction energy (kJ/mol) |
|---|---|---|
| CO[C@@H](C(=O)O)[C@@]1(C)C[Si@@H]1Cl | 79 ± 3 | -211 ± 3 |
| CO[C@@H](C(=O)O)[C@H]1[C@H](C)[Si@@H]1Cl | 84 ± 3 | -202 ± 3 |
| C=C1[C@@H](C(O)(O)COC)[Si@@H]1Cl | 197 ± 3 | -79 ± 3 |
| CC1=C[SiH]1Cl.COCC(=O)O | 231 ± 3 | -102 ± 3 |

---

Start: C=C(Cl)C1=CC1.CC(P)C=O

| product | barrier (kJ/mol) | reaction energy (kJ/mol) |
|---|---|---|
| C[C@@H](P)[C@H]1CC(Cl)=C2C[C@@H]2O1 | 115 ± 3 | -100 ± 3 |
| C=C(Cl)C1=C[C@@H]1[C@@H](O)[C@@H](C)P | 127 ± 3 | -60 ± 3 |
| C=C(Cl)[C@@H]1C[C@H]1O/C=C(/C)P | 130 ± 3 | -119 ± 3 |
| C=C(Cl)C1(C(=O)C(C)P)CC1 | 150 ± 9 | -223 ± 3 |
| C=C(Cl)C1=C[C@@H]1OC[C@@H](C)P | 156 ± 3 | -29 ± 3 |
| C/C(P)=C/OC(C)(Cl)C1=CC1 | 157 ± 3 | -36 ± 3 |
| C=C(Cl)[C@@H]1C[C@H]1P[C@H](C)C=O | 166 ± 3 | -219 ± 3 |

---

Start: CC=C(Cl)Cl.FC#CC(F)P

| product | barrier (kJ/mol) | reaction energy (kJ/mol) |
|---|---|---|
| CC(C(F)=C=C(F)P)C(Cl)Cl | 103 ± 3 | -181 ± 3 |
| CCC(Cl)(Cl)C(F)=C=C(F)P | 127 ± 3 | -171 ± 3 |
| C=CC(Cl)(Cl)/C(=C/F)C(F)P | 151 ± 3 | -204 ± 3 |

---

Start: CC/C(C)=C(/OC)C(C)CN

| product | barrier (kJ/mol) | reaction energy (kJ/mol) |
|---|---|---|
| C/C=C(\OC)C(C)CC.C=N | 222 ± 3 | 98 ± 3 |
| C.C/C=C(C)/C(=C\CN)OC | 371 ± 3 | 70 ± 3 |